Computed reactions, easiest found (gas phase, electronic energies; products apart; ±0.4 kcal/mol)

Reactions of O=C([SiH3])/C=C\O
  O=C/C=C(\O)[SiH3]   activation energy 2.8 kcal/mol   ΔE = -2.1 kcal/mol
  O=C1C=CO[SiH2]1.[H][H]   activation energy 49.7 kcal/mol   ΔE = -0.8 kcal/mol
  O=C=CC=O.[SiH4]   activation energy 55.4 kcal/mol   ΔE = +23.8 kcal/mol
  O=CCC(=O)[SiH3]   activation energy 66.3 kcal/mol   ΔE = +5.2 kcal/mol
  OC/C=C1/O[SiH2]1   activation energy 67.5 kcal/mol   ΔE = +14.2 kcal/mol
  OC=C=C(O)[SiH3]   activation energy 74.4 kcal/mol   ΔE = +32.0 kcal/mol